Easiest reactions found, calculated (gas phase, electronic energies; relative to separate molecules; ±0.8 kcal/mol)

product, reaction energy, barrier (kcal/mol)

Reactions of C=C1C2NN12.O=C=C(S)C=O
O=C[C@]1(S)C(=O)C[C@@]12[C@@H]1NN12	-30	20  ([2+2] cycloaddition)
O=CC(=S)C(=O)C[C@H]1[C@H]2NN12	-31	28  (addition)